Computed reactions, easiest found (gas phase, no zero-point energy; relative to separate molecules; products apart, ions in contact; closed-shell steps only)

product, barrier, reaction energy (kcal/mol)

From C/C(Cl)=C(/C)CS
C=C(C)C(=C)Cl.S	53 ± 1	19 ± 1
C/C(=C/S)C(C)Cl	55 ± 2	-1 ± 1
C[C@@H](Cl)[C@@]1(C)CS1	55 ± 1	-4 ± 1
C=C(C)C(C)(S)Cl	57 ± 2	2 ± 1
C=C=C(C)CS.Cl	67 ± 1	31 ± 1

---

From NC(=C=S)C(=O)C(F)=C=C=S
N=C(C#[S+])/C(O)=C(\F)C#C[S-]	31 ± 2	28 ± 2

---

From C[C@@H](O)[C@@H](N)C#CO
CC=O.NC=C=CO	43 ± 1	6 ± 1
C[C@@H](O)[C@@H](N)C=C=O	63 ± 1	-30 ± 1
C[C@H]1OC(O)=C[C@@H]1N	72 ± 1	-39 ± 1
CC(O)C(N)=C=C=O.[H][H]	74 ± 1	0 ± 1
CC=O.NCC#CO	90 ± 1	18 ± 1

---

From CC[C@@](F)(C#N)[C@H]1COCO1
C/C=C(\C#N)C1COCO1.F	63 ± 1	8 ± 1
CC/C(C#N)=C1/COCO1.F	67 ± 1	3 ± 1
C=C.N=C=C(F)C1COCO1	77 ± 1	61 ± 1
C=C(OCO)C(F)(C#N)CC	90 ± 1	8 ± 1
CC[C@@]1(F)[C]N[C@@H]2OC[C@H]1O2	90 ± 2	32 ± 1
[C-]#[N+][C@@H](C)[C@@H](F)[C@H]1COCO1	104 ± 1	21 ± 1

---

From C=NOC(N)F.N[C@@]12CC[C@@H]1C2
N[C@H](F)ONCN[C@@]12CC[C@@H]1C2	44 ± 1	-9 ± 1

---

From CC(=S)[C@@H]1C[C@@]1(Cl)SCCl
CC(=S)C1C=C1SCCl.Cl	55 ± 1	36 ± 1
CC(=S)C(CCl)CC(=S)Cl	60 ± 2	-15 ± 1
C/C(S)=C1\CC1(Cl)SCCl	64 ± 1	12 ± 1
C=C(S)[C@@H]1C[C@@]1(Cl)SCCl	64 ± 1	7 ± 1
CC(=S)/C(C)=C(\Cl)SCCl	70 ± 2	-7 ± 1

---

From CC(C)/C(F)=C(\O)Cl
CC(C)C(F)=C=O.Cl	58 ± 1	20 ± 1
CC(C)=C(F)C(=O)Cl.[H][H]	58 ± 1	15 ± 1
CC(C)C(F)C(=O)Cl	60 ± 1	-20 ± 1
C.C/C=C(\F)C(=O)Cl	63 ± 1	0 ± 1
C.C/C=C(/F)C(=O)Cl	67 ± 1	3 ± 1

---

From COC(F)N=N.N=C[C@@H]1C[C@@H]1N
CO/C(F)=N\N[C@@H](N)[C@@H]1C[C@@H]1N	36 ± 1	-23 ± 1
COC(F)[N+]#N.[NH-]/C=C/CCN	59 ± 2	21 ± 2

---

From C=C1CC(=O)[SiH]1C
C=C1C[SiH]1C.[C-]#[O+]	44 ± 1	18 ± 1
C=C(C=C=O)[SiH2]C	56 ± 1	-2 ± 1
C=C(C)[Si](C)=C=O	69 ± 1	7 ± 1
C=C1C=C(O)[SiH]1C	70 ± 1	-1 ± 1
C=C1CC(O)=[Si]1C	78 ± 1	28 ± 1

---

From NC1=NNC2(CC2)C1
N=C1CC2(CC2)NN1	57 ± 1	4 ± 1
CCC1=NN=C(N)C1	58 ± 1	-20 ± 1
CCc1cc(N)n[nH]1	61 ± 1	-35 ± 1
CC1(NN=C=N)CC1	100 ± 1	22 ± 1

---

From COC/[NH+]=C(/C)O[B-](F)(F)F
C=[N+]=C(C)O[B-](F)(F)F.CO	50 ± 1	35 ± 1
C=O.C=[NH+]C(C)O[B-](F)(F)F	58 ± 1	46 ± 1
C=C(O)NCOC.FB(F)F	74 ± 1	44 ± 1
C=C([NH2+]COC)O[B-](F)(F)F	82 ± 1	32 ± 1

---

From CSC/C=C(/C)S
C=CC(C)=S.CS	30 ± 1	20 ± 1
C=CC(C)S.C=S	47 ± 1	31 ± 1
CSCCC(C)=S	54 ± 1	-1 ± 1